Computed reactions, easiest found (gas phase, electronic energies; reactants and products apart; closed-shell steps only)

reaction, barrier, reaction energy (kcal/mol)
CCCOC#CC[SiH](O)ON>>C=CC.NO[SiH](O)CC=C=O  34.7 ± 0.8  -11.2 ± 0.8
CCCOC#CC[SiH](O)ON>>C=C=COCCC.NO[SiH]=O  41.0 ± 0.8  38.9 ± 0.8
CCCOC#CC[SiH](O)ON>>CCCOC#CCO[SiH](N)O  48.1 ± 2.2  -52.0 ± 0.8
CCCOC#CC[SiH](O)ON>>CCCOC#CC[Si](N)(O)O  51.1 ± 0.8  -76.2 ± 0.8
CCCOC#CC[SiH](O)ON>>CCCOC#CC[SiH2]O.N=O  80.6 ± 0.8  65.9 ± 0.8
O=C[SiH]1NN1.OC1CNP1>>OC1CNP1OC[SiH]1NN1  30.4 ± 0.7  -40.2 ± 0.7
C=C1N=C=CCC1(C)O>>C=C1[C@@H](C#N)C[C@@]1(C)O  42.1 ± 2.1  -37.3 ± 0.6
C=C1N=C=CCC1(C)O>>C=C1[NH+]=C=CCC1(C)[O-]  56.3 ± 2.1  50.0 ± 2.1
C=C1N=C=CCC1(C)O>>C=C=[NH+]/[C-]=C\CC(C)=O  62.3 ± 0.7  35.6 ± 0.6
C=C1N=C=CCC1(C)O>>C[C@]1(O)C=CC2=N[C@]21C  69.8 ± 0.7  7.4 ± 0.6
C=C1N=C=CCC1(C)O>>C=C1CC=C=NC1=C.O  70.3 ± 0.7  13.9 ± 0.6
C=C1N=C=CCC1(C)O>>C=C(N=C=CC)C(C)=O  85.0 ± 0.7  -24.6 ± 0.7
C=C1N=C=CCC1(C)O>>CC1=NC#CCC1(C)O  85.9 ± 0.7  21.1 ± 0.7
N#CCOCCN>>C=C=N.NCC=O  63.9 ± 0.5  26.4 ± 0.5
N#CCOCCN>>C=COCC#N.N  72.9 ± 0.5  13.4 ± 0.5
N#CCOCCN>>C=CN.N#CCO  74.6 ± 0.5  12.6 ± 0.5
N#CCOCCN>>NCC1N[C]CO1  82.0 ± 0.5  29.1 ± 0.5
N#CCOCCN>>[C]1COCCNN1  93.7 ± 0.6  58.5 ± 0.5
N#CCOCCN>>N=C1COCC1N  95.9 ± 0.6  -3.1 ± 0.5
N#CCOCCN>>C=O.N#CCCN  105.7 ± 0.5  6.9 ± 0.5
N#CCOCCN>>C=N.COCC#N  112.5 ± 0.5  24.8 ± 0.5